Computed activation energies (gas phase, electronic energies; relative to separate molecules; closed-shell steps only; from a machine-learned potential)

From NOC(=O)C1NO1
1. N=COC(=O)ON; barrier 172 ± 9 kJ/mol
2. NOC(=O)NC=O; barrier 172 ± 9 kJ/mol
3. NOC(=O)C(N)=O; barrier 174 ± 9 kJ/mol
4. NOC(=O)/C=[NH+]/[O-]; barrier 179 ± 9 kJ/mol
5. NO/C(O)=C1/NO1; barrier 332 ± 2 kJ/mol

From C=N/C(C=O)=N\CC
1. C/C=N/C(C=O)=N\C; barrier 132 ± 2 kJ/mol
2. C/C=N\C(C=O)=N/C; barrier 133 ± 2 kJ/mol
3. C=[NH+]C(=C\[O-])/N=C\C; barrier 194 ± 2 kJ/mol
4. C=NC(=C\O)/N=C/C; barrier 369 ± 2 kJ/mol
5. C=N[C-]1C(O)/[N+]1=C/C; barrier 376 ± 3 kJ/mol

From C=C(F)CCC(C)S
1. C[C@H]1CC[C@H](F)CS1; barrier 252 ± 9 kJ/mol
2. C=CCCC(=C)F.S; barrier 284 ± 3 kJ/mol
3. C=C(F)C/C=C/C.S; barrier 293 ± 2 kJ/mol
4. C=C(F)C/C=C\C.S; barrier 301 ± 2 kJ/mol
5. C=C=CCC(C)S.F; barrier 314 ± 2 kJ/mol
6. C=C(F)CC.CC=S; barrier 337 ± 2 kJ/mol
7. C[C@H]1CC[C@@H](F)CS1; barrier 353 ± 2 kJ/mol
8. C=C(F)CC(C)CS; barrier 362 ± 2 kJ/mol
9. C.C=C(F)CCC=S; barrier 372 ± 9 kJ/mol

From NC1O[SiH2]CON1C(F)=S
1. N=CN(OC[SiH2]O)C(F)=S; barrier 169 ± 3 kJ/mol
2. NC(/N=C(\F)S)O[SiH2]C=O; barrier 181 ± 3 kJ/mol

From [BH3-]O/C(=[O+]\C)C1CS1
1. BO[C@H](OC)[C@H]1CS1; barrier 56 ± 2 kJ/mol
2. BO[C@H](OC)[C@@H]1CS1; barrier 69 ± 2 kJ/mol
3. BO/C(=C/CS)OC; barrier 175 ± 3 kJ/mol
4. [BH3-]O/C(=[O+]\C)C(=C)S; barrier 254 ± 9 kJ/mol

From CCC1(O)CCN=C1N
1. CC[C@]12CCN[C@@]1(N)O2; barrier 249 ± 3 kJ/mol
2. CCC1=C(N)N=CC1.O; barrier 307 ± 3 kJ/mol
3. CC.NC1=C(O)CC=N1; barrier 344 ± 3 kJ/mol
4. CC/N=C(/N)C(=O)CC; barrier 355 ± 3 kJ/mol
5. CC.NC1=NCCC1=O; barrier 362 ± 3 kJ/mol
6. CCC(O)CCN=C=N; barrier 421 ± 3 kJ/mol

From CC[BH-]1[NH2+]C1C.NCON=C=O
1. CC1[NH2+][BH-]1CCC(=O)NOCN; barrier 229 ± 4 kJ/mol
2. CC1[NH2+][BH-]1C(C)C(=O)NOCN; barrier 249 ± 4 kJ/mol

From NCC1OCCCO1
1. N/C=C/OCCCO; barrier 314 ± 2 kJ/mol
2. C=C.C=O.NCC=O; barrier 318 ± 2 kJ/mol
3. N/C=C\OCCCO; barrier 328 ± 2 kJ/mol
4. [NH3+]C[C-]1OCCCO1; barrier 336 ± 2 kJ/mol
5. C=CCOC(O)CN; barrier 349 ± 2 kJ/mol
6. CCCOC(=O)CN; barrier 370 ± 9 kJ/mol
7. NC1COCCCO1; barrier 388 ± 2 kJ/mol
8. NCCOCCC=O; barrier 406 ± 9 kJ/mol